Computed activation energies (electronic energies, gas phase; relative to separate molecules; closed-shell steps only)

product, barrier (kcal/mol)

C=CN(C)C.N#CCC1C=CCC1
C[C@@H](N(C)C)[C@@]1(CC#N)C=CCC1	56.0 ± 2.2

COCC1C=CCC1.N
COC[C@@H]1CC[C@H](N)C1	58.1 ± 0.6
COC[C@@H]1CCC[C@@H]1N	59.1 ± 0.6

CCO.COC1C=CCC1
CCO[C@@H]1CC[C@@H](OC)C1	50.4 ± 0.4
CCO[C@@H]1CCC[C@H]1OC	57.3 ± 0.4
CCOC.OC1C=CCC1	75.9 ± 0.4
CCC1=CCCC1OC.O	99.8 ± 0.4